Computed barriers and reaction energies (gas phase, electronic energies; relative to separate molecules; machine-learned potential)

reactant: C=[C:1]=CC#[CH:2].[ClH:3]
product: C=[C:1](C=C=[CH2:2])[Cl:3]
bonds: broken Cl3–H4; formed C1–Cl3, C2–H4
reaction energy: -33 ± 1 kcal/mol
barrier: 32 ± 1 kcal/mol

reactant: C=[C:1]=CC#[CH:2].[ClH:3]
product: C=[CH:1]C=C=[CH:2][Cl:3]
bonds: broken Cl3–H4; formed C1–H4, C2–Cl3
reaction energy: -30 ± 1 kcal/mol
barrier: 37 ± 2 kcal/mol

reactant: C#CC=[C:1]=[CH2:2].[ClH:3]
product: C#C/C=[C:1](/[CH3:2])[Cl:3]
bonds: broken Cl3–H4; formed C1–Cl3, C2–H4
reaction energy: -34 ± 1 kcal/mol
barrier: 43 ± 1 kcal/mol

reactant: C=C=C[C:1]#[CH:2].[ClH:3]
product: C=C=C/[CH:1]=[CH:2]/[Cl:3]
bonds: broken Cl3–H4; formed C1–H4, C2–Cl3
reaction energy: -32 ± 1 kcal/mol
barrier: 46 ± 1 kcal/mol

reactant: C(=[C:1]=[CH2:2])[C:3]#[CH:4].[ClH:5]
product: C1=[C:1]([CH3:2])[C:3]/1=[CH:4]\[Cl:5]
bonds: broken Cl5–H6; formed C1–C3, C2–H6, C4–Cl5
reaction energy: -11 ± 1 kcal/mol
barrier: 47 ± 1 kcal/mol

reactant: C#CC=[C:1]=[CH2:2].[ClH:3]
product: C#C/C=[CH:1]/[CH2:2][Cl:3]
bonds: broken Cl3–H4; formed C1–H4, C2–Cl3
reaction energy: -30 ± 1 kcal/mol
barrier: 48 ± 1 kcal/mol